Calculated relative energies of isomers, kcal/mol (electronic energies, gas phase; best shapes found)

CCCSC(=O)C=N < CC(CS)C(=O)C=N < C[C@H]1CS[C@]1(O)C=N < CC(C=S)/C(O)=C\N
0.0, 4.7 ± 0.6, 8.6 ± 0.6, 18.4 ± 0.6

CC=C=CC(C)(F)/C(C)=C/N < C#C[C@H](C)[C@@H](N)/C(C)=C(\C)F < C#C[C@H](C)[C@H]1N[C@]1(C)[C@H](C)F
0.0, 6.5 ± 0.8, 14.2 ± 0.8

O=C=CC1C=CC=C1 < O=C1C=CC2CC2=C1 < C#C/C=C/C=C\C=O < C#CC/C=C/C=C=O < C=C1CC1C=C=C=O
0.0, 18.6 ± 0.3, 24.8 ± 0.3, 29.3 ± 0.3, 46.8 ± 0.3

C=C(O)/N=C/OC(C)N < C[C@@H]1N[C@@]2(O)C[C@H](N2)O1 < C[C@H](N)O[C@@H]1CC(O)=N1
0.0, 6.9 ± 0.7, 8.4 ± 0.6